[R]CC(=O)F with methanol: computed barriers against R (gas phase, electronic energies; reactants and products apart; lowest routes found; machine-learned potential)

R = methoxy: CO.COCC(=O)F → COCC(=O)OC.F

R,barrier / kcal/mol,reaction energy / kcal/mol
4-cyanophenyl,26.5 ± 1.0,-11.1 ± 1.0
2-thienyl,26.6 ± 0.8,-10.7 ± 0.8
chloromethyl,27.3 ± 0.6,-10.8 ± 0.6
fluoro,27.3 ± 0.5,-11.0 ± 0.5
isopropenyl,27.5 ± 0.6,-9.9 ± 0.6
4-chlorophenyl,28.6 ± 0.9,-10.9 ± 0.9
4-methoxyphenyl,28.8 ± 1.0,-10.4 ± 1.0
cyanomethyl,29.0 ± 0.6,-11.5 ± 0.6
methoxymethyl,29.2 ± 0.6,-10.2 ± 0.6
methoxy,33.1 ± 0.6,-10.2 ± 0.6
fluoromethyl,33.4 ± 0.6,-10.8 ± 0.6